Calculated reaction energies (gas phase, no zero-point energy; products apart, ions in contact; ±3 kJ/mol)

product, reaction energy (kJ/mol)

Reactions of CC(C)(/N=N/[C@@H](S)Br)[C@H](O)Cl
CC(C)(/N=[NH+]/[C@@H]([S-])Br)[C@H](O)Cl	88  ([1,3] hydrogen shift)
CC(C)(C=O)/N=N/C(S)Br.Cl	59  (loss of hydrogen chloride)
Br.CC(C)(/N=N/C=S)C(O)Cl	74  (loss of hydrogen bromide)
CC(C)(/N=N/[CH-][SH+]Br)C(O)Cl	109  ([1,2] shift of a group)
CC(C)(/N=N/C=[SH+])C(O)Cl.[Br-]	138  (dissociation)
CC(C)(N/N=C(\S)Br)C(O)Cl	-21  ([1,3] hydrogen shift)